Computed activation energies (electronic energies, gas phase; closed-shell steps only; from a machine-learned potential)

# C=C=C/C(P)=[O+]\[BH2-]C(=N)C(C)C
* C=C/C=C(/P)OBC(=N)C(C)C, barrier 0.23 ± 0.04 eV  ([1,5] hydrogen shift)

# C=CO[C@](C)(CC)[C@H](N)O
* C/C=C(/C)C(N)O.CC=O, barrier 1.90 ± 0.03 eV  (loss of acetaldehyde)
* C=C(CC)C(N)O.CC=O, barrier 1.96 ± 0.03 eV  (loss of acetaldehyde)
* CC/C(C)=C(/N)O.CC=O, barrier 2.12 ± 0.03 eV  (loss of acetaldehyde)
* C=COC(C)(C=N)CC.O, barrier 2.46 ± 0.03 eV  (loss of water)
* C[C@H]1CC[C@](C)([C@H](N)O)O1, barrier 3.81 ± 0.03 eV

# CNCC1=CCC(=O)N1
* CNCC1=CCC(O)=N1, barrier 2.39 ± 0.03 eV  ([1,3] hydrogen shift)
* CNCC1=[NH+]C([O-])=CC1, barrier 2.42 ± 0.03 eV  ([1,2] hydrogen shift)
* CNCC(=N)/C=C\C=O, barrier 2.58 ± 0.03 eV
* CNC/C(N)=C/C=C=O, barrier 3.24 ± 0.03 eV
* CNCc1ccc(O)[nH]1, barrier 3.27 ± 0.03 eV  ([1,3] hydrogen shift)
* C=NC.O=C1CC=CN1, barrier 3.74 ± 0.03 eV
* C=C/C(CNC)=N\C=O, barrier 4.02 ± 0.09 eV
* CN1CC2=CCC1(O)N2, barrier 4.55 ± 0.03 eV

# C=CC1OCC=C1CO
* C[C@H]1[C@H]2OC=C[C@@]12CO, barrier 2.10 ± 0.02 eV
* C[C@H]1OCC2=CCO[C@H]21, barrier 2.53 ± 0.02 eV
* C=C.OCc1ccoc1, barrier 2.60 ± 0.02 eV  (loss of ethylene)
* C[C@H]1OCC2=CCO[C@@H]21, barrier 2.62 ± 0.02 eV
* OC[C@]12[C@@H]3CO[C@H]1[C@H]2C3, barrier 2.76 ± 0.02 eV
* C=CC(=O)C(C=C)CO, barrier 2.90 ± 0.09 eV

# CC1N=CCN=C1F
* C[C@H]1N2CC=N[C@]12F, barrier 2.47 ± 0.03 eV
* C.Fc1cnccn1, barrier 2.93 ± 0.02 eV  (loss of methane)
* CC1=C=NCC=N1.F, barrier 3.73 ± 0.03 eV  (loss of hydrogen fluoride)

# C=NC(C)C(=O)C=O
* C/C=N/COC=C=O, barrier 2.19 ± 0.03 eV  ([3,3] sigmatropic shift)
* CC1=NCOC1C=O, barrier 2.21 ± 0.03 eV
* CC1NCC(=O)C1=O, barrier 2.42 ± 0.02 eV
* C=[NH+]/C(C)=C(/[O-])C=O, barrier 2.71 ± 0.09 eV
* CC1(C=O)C=NCO1, barrier 2.75 ± 0.02 eV
* C=CN=C.O=CC=O, barrier 3.30 ± 0.02 eV